Loss of hydrogen cyanide: 6 computed examples (gas phase, electronic energies; products apart; closed-shell steps only; ±0.6 kcal/mol)

barrier, reaction energy in kcal/mol
N=CCC(CN)CO>>C#N.CC(CN)CO  105.0  9.9
C=NC1(C)N=CN(C)[SiH2]1>>C#N.CC1=NCN(C)[SiH2]1  45.8  10.6
C=C(CC=N)/C(O)=C\C>>C#N.C=C(C)/C(O)=C\C  45.8  12.2
C=C=CC(O)N=C>>C#N.C=C/C=C/O  42.5  -13.2
N#CC(Cl)(C#N)C=N>>C#N.N#CC(Cl)=C=N  40.3  22.1
C=C/C=C(\OC#N)C(C)C>>C#N.C=C=CC(=O)C(C)C  67.8  13.0